Easiest reactions found, calculated (gas phase, electronic energies; products apart, ions in contact; closed-shell steps only; from a machine-learned potential)

**CN1C=CCC1CCl**

| product | barrier (kcal/mol) | reaction energy (kcal/mol) | kind |
|---|---|---|---|
| C[N+]1=CCC[C-]1CCl | 57.6 ± 0.6 | 24.4 ± 0.6 | hydrogen shift |
| C=C1CC=CN1C.Cl | 61.6 ± 0.6 | 12.6 ± 0.6 | loss of hydrogen chloride |
| C/N=C/CC/C=C/Cl | 64.8 ± 0.6 | 11.5 ± 0.6 |  |
| C/N=C/[C@@H]1C[C@@H]1CCl | 68.6 ± 2.1 | 13.5 ± 0.6 | [1,3] shift of a group |
| C/N=C/[C@@H]1C[C@H]1CCl | 70.7 ± 2.1 | 13.8 ± 0.6 | [1,3] shift of a group |

* * *

**CC(=O)O/C(C)=[NH+]\C=C\CCl**

| product | barrier (kcal/mol) | reaction energy (kcal/mol) | kind |
|---|---|---|---|
| CC(=O)[NH+](/C=C/CCl)C(C)=O | 33.4 ± 0.8 | 21.9 ± 0.8 | [1,3] shift of a group |

* * *

**C[N+](C)=CC(C#N)[N+](=O)[O-]**

| product | barrier (kcal/mol) | reaction energy (kcal/mol) | kind |
|---|---|---|---|
| [CH2-]/[N+](C)=C\C(C#[NH+])[N+](=O)[O-] | 53.4 ± 0.8 | 41.4 ± 0.7 | [1,6] hydrogen shift |
| C[N+](C)=CC(=C=N)[N+](=O)[O-] | 69.1 ± 0.8 | -2.3 ± 0.7 |  |

* * *

**CC(CN)CN=N**

| product | barrier (kcal/mol) | reaction energy (kcal/mol) | kind |
|---|---|---|---|
| C=CCN.C=NN | 50.5 ± 0.5 | 23.3 ± 0.5 |  |
| CC1CNN(N)C1 | 60.4 ± 0.5 | 9.8 ± 0.5 |  |
| CC1CNNNC1 | 60.6 ± 2.1 | 8.2 ± 0.5 |  |
| CC(/C=N/N)CN | 64.9 ± 0.5 | -5.9 ± 0.5 | [1,3] hydrogen shift |
| C=C(C)CN=N.N | 71.4 ± 0.5 | 13.2 ± 0.5 | loss of ammonia |

* * *

**CC1OC(F)=C(SN)N1C**

| product | barrier (kcal/mol) | reaction energy (kcal/mol) | kind |
|---|---|---|---|
| C/C=[N+](C)\C(SN)=C(/[O-])F | 10.9 ± 0.7 | -5.9 ± 0.7 | ring opening |
| C[C-]1OC(F)C(SN)=[N+]1C | 59.1 ± 0.7 | 6.3 ± 0.7 | hydrogen shift |

* * *

**COC[C@@]1(C)[C@@H](C)N1C**

| product | barrier (kcal/mol) | reaction energy (kcal/mol) | kind |
|---|---|---|---|
| C[CH-]/[N+](C)=C(/C)COC | 44.2 ± 0.7 | 26.0 ± 0.6 | ring opening |
| C[CH-]/[N+](C)=C(\C)COC | 50.8 ± 0.7 | 23.7 ± 0.7 | ring opening |
| CNC(C)/C(C)=C\OC | 69.2 ± 0.6 | -8.0 ± 0.6 |  |
| C=C(COC)C(C)NC | 70.0 ± 0.6 | -5.0 ± 0.6 |  |

* * *

**CC1CNOC1(N)N**

| product | barrier (kcal/mol) | reaction energy (kcal/mol) | kind |
|---|---|---|---|
| CC(CNO)C(=N)N | 45.4 ± 0.6 | 4.8 ± 0.6 |  |
| CC1CNOC1=N.N | 57.6 ± 0.6 | 10.1 ± 0.6 | loss of ammonia |
| CC1=C(N)ONC1.N | 73.0 ± 0.6 | 20.9 ± 0.6 | loss of ammonia |
| C=NO.CC=C(N)N | 90.5 ± 2.1 | 26.2 ± 0.6 |  |
| CCCNOC(=N)N | 92.6 ± 0.6 | 3.3 ± 0.6 |  |

* * *

**C/C(=C(/[O-])F)c1cccs1**

| product | barrier (kcal/mol) | reaction energy (kcal/mol) | kind |
|---|---|---|---|
| C/C(=C(/O)F)c1[c-]ccs1 | 70.9 ± 0.8 | 58.7 ± 0.8 | [1,5] hydrogen shift |
| C/C(F)=C(/[O-])c1cccs1 | 93.4 ± 0.7 | 31.9 ± 0.7 |  |
| CF.[O-]C#Cc1cccs1 | 106.7 ± 0.7 | 41.9 ± 0.7 | loss of fluoromethane |

* * *

**C#C/C(N)=C(\C)Cl**

| product | barrier (kcal/mol) | reaction energy (kcal/mol) | kind |
|---|---|---|---|
| C=C=C(N)C(=C)Cl | 49.8 ± 0.5 | 5.4 ± 0.5 | [1,5] hydrogen shift |
| C/C(Cl)=C1\[C-]=C[NH2+]1 | 64.5 ± 0.5 | 61.8 ± 0.6 | ring closure (ring of 4) |
| C#CC(N)=C=C.Cl | 71.0 ± 0.5 | 38.2 ± 0.5 | loss of hydrogen chloride |
| C#CC(=N)C=C.Cl | 78.2 ± 0.5 | 18.9 ± 0.5 | loss of hydrogen chloride |
| C#CC(=N)C(=C)Cl.[H][H] | 94.7 ± 0.5 | 38.9 ± 0.5 | loss of hydrogen |

* * *

**C#C/C(C=N)=C(\C)O**

| product | barrier (kcal/mol) | reaction energy (kcal/mol) | kind |
|---|---|---|---|
| C#C/C(=C/N)C(C)=O | 23.6 ± 0.6 | -19.2 ± 0.6 | [1,5] hydrogen shift |
| C#CC(C=N)C(C)=O | 54.3 ± 0.6 | -3.3 ± 0.6 | [1,3] hydrogen shift |

* * *

**C#COC(=S)/C(C)=C\C**

| product | barrier (kcal/mol) | reaction energy (kcal/mol) | kind |
|---|---|---|---|
| CC(=C=S)C(C)C=C=O | 27.3 ± 0.6 | -29.0 ± 0.6 | [3,3] sigmatropic shift |

* * *

**CC(=O)[C@@H]1[C@H](C)C[C@@H]1C**

| product | barrier (kcal/mol) | reaction energy (kcal/mol) | kind |
|---|---|---|---|
| C=CCC(C)/C=C(/C)O | 47.6 ± 0.4 | 9.2 ± 0.4 |  |
| C/C=C/C(C)/C=C(/C)O | 59.1 ± 0.4 | 4.7 ± 0.4 |  |